Calculated reactions, lowest barriers found (gas phase, no zero-point energy; products apart; machine-learned potential, ±0.6 kcal/mol)

COC#CC(N)(F)CN

| product | barrier (kcal/mol) | reaction energy (kcal/mol) |
|---|---|---|
| COC#CC(=N)CN.F | 33 | +9 |
| C=N.COC=C=C(N)F | 51 | +17 |
| COC(=C=C(N)F)CN | 69 | -8 |
| COC#CC([NH3+])(F)[CH-]N | 79 | +70 |

* * *

CC(=N)C[C@](C)(CO)[C@@H](N)O

| product | barrier (kcal/mol) | reaction energy (kcal/mol) |
|---|---|---|
| CC(=N)CC(C)(C=O)CO.N | 43 | +11 |
| C[C@]1(CO)C[C@](C)(N)O[C@@H]1N | 48 | -9 |
| C/C(N)=C\[C@](C)(CO)[C@@H](N)O | 69 | +8 |
| C=C(N)C[C@](C)(CO)[C@@H](N)O | 91 | +3 |
| C=O.CC(=N)C[C@@H](C)[C@@H](N)O | 94 | +19 |
| CC(=N)OC(N)C(C)(C)CO | 95 | -11 |
| C=C=N.CC(C)(CO)C(N)O | 98 | +33 |
| C.C[C@](CO)(CC#N)[C@@H](N)O | 102 | +2 |

* * *

NNC1(O)CN1

| product | barrier (kcal/mol) | reaction energy (kcal/mol) |
|---|---|---|
| NCC(=O)NN | 29 | -36 |
| NC/C(O)=N/N | 35 | -27 |
| [CH2-]/[NH+]=C(/O)NN | 46 | +30 |
| CNC(=O)NN | 48 | -41 |
| NNC1=NC1.O | 58 | +18 |
| N/N=C1\CN1.O | 68 | +21 |